Isomers, calculated energies in kJ/mol (gas phase, electronic energies; best shapes found; machine-learned potential, ±3 kJ/mol)

| isomer | energy |
|---|---|
| C/C=C(/NC)C(=O)SCCF | 0 |
| CC/C(=N/C)C(=O)SCCF | 2 |
| C=C/C(NC)=C(\O)SCCF | 87 |
| C/N=C1\[C@@H](C)[C@@]1(O)SCCF | 151 |